Computed activation energies (gas phase, no zero-point energy; closed-shell steps only)

reaction, barrier (kcal/mol)
CC1(Cl)SOC1=N -> CC(=S)Cl.N=C=O | 42.6 ± 2.1
CC1=CCCCC1(F)F -> CC1=CCCC=C1F.F | 62.1 ± 0.6
CC1=CCCCC1(F)F -> C=C.C=CC(C)=C(F)F | 77.8 ± 0.7
CC1=CCCCC1(F)F -> C[C@]12CC[C@H]1CC2(F)F | 86.8 ± 2.1
CC1=CCCCC1(F)F -> CC/C=C\C(C)=C(F)F | 122.7 ± 0.6
C=NN(C)N(C)C -> C/N=N/C.C=NC | 41.3 ± 0.5
C=NN(C)N(C)C -> C#N.CNN(C)C | 55.4 ± 0.5
C=NN(C)N(C)C -> C=NN=C.CNC | 62.3 ± 0.5
O[C@]1(F)C[C@H]1[SiH3] -> F[SiH3].OC1=CC1 | 45.0 ± 0.4
O[C@]1(F)C[C@H]1[SiH3] -> F.O=C1CC1[SiH3] | 49.7 ± 0.4
N#[N+]c1cccc(CF)c1 -> N#[N+]C1=C/C(=C\F)C=CC1 | 98.7 ± 0.7
N#[N+]c1cccc(CF)c1 -> C=C1C=CC(F)C([N+]#N)=C1 | 104.3 ± 0.7
C[C@H](N)[C@@]1(C)N[C@@]1(C)F -> C/C(=[NH+]/[C-](C)F)C(C)N | 47.4 ± 0.7
C[C@H](N)[C@@]1(C)N[C@@]1(C)F -> CC1=N[C@]1(C)[C@H](C)N.F | 55.7 ± 0.6
C[C@H](N)[C@@]1(C)N[C@@]1(C)F -> C=C1N[C@]1(C)[C@H](C)N.F | 59.5 ± 0.6
C[C@H](N)[C@@]1(C)N[C@@]1(C)F -> C/C(N)=C(/C)C(C)(N)F | 60.5 ± 0.6
C[C@H](N)[C@@]1(C)N[C@@]1(C)F -> C/C(F)=N\[C@@H](C)[C@H](C)N | 64.2 ± 0.6
C[C@H](N)[C@@]1(C)N[C@@]1(C)F -> C=C([C@H](C)N)[C@@](C)(N)F | 67.2 ± 0.7